Loss of ketene: 5 computed examples (gas phase, electronic energies; closed-shell steps only; from a machine-learned potential, ±0.6 kcal/mol)

barrier in kcal/mol
- C#COC(C)(CO)CCO → C/C(=C/CO)CO.C=C=O: 29.2
- CC(=O)C(Cl)N=O → C=C=O.O/N=C\Cl: 40.8
- C=COC(Cl)/C=C/CC → C=C=O.CCC/C=C/Cl: 51.1
- O=C=C/C(O)=C/CS → C=C=O.O=C=CCS: 59.4
- CC(C)(C=C=O)CCN → C=C(C)CCN.C=C=O: 82.7